Isomers by computed energy, kJ/mol (gas phase, no zero-point energy; best shapes found; machine-learned potential)

C=CC(C)(CF)/C(O)=C\C=N < C#C[C@@](C)(CF)[C@H](O)CC=N < C#C[C@@](C)(CF)[C@H](O)/C=C\N < C[C@@]1(CF)C2=C[C@H](N)[C@@H]2[C@H]1O
0, 47 ± 3, 61 ± 3, 170 ± 3

C=C1NN(C(S)CC)C1=C < CCC1SC=C=C(C)N1N < C#CC(=C)N(N)C(S)CC < C#C/C(C)=[N+](/N)C([S-])CC
0, 36 ± 3, 38 ± 3, 88 ± 3

CCC(F)CNCCC(C)=O < CC[C@@H](F)CNC[C@H](C)C=O < CC[C@@H](F)CNC[C@H]1O[C@@H]1C
0, 20 ± 3, 102 ± 3

CC1(O)CSCC1=O < CSCC(=O)C(C)=O < CS/C=C(/O)C(C)=O < C=C(O)C(=O)CSC < C[S+]1C=C([O-])C1(C)O
0, 36 ± 2, 54 ± 2, 65 ± 2, 192 ± 2

C[BH-](C)O/C(C)=[O+]/[Si](C)(C)C < C[BH-](C)OC(=[OH+])C[Si](C)(C)C < CC[Si](C)(C)C(=[OH+])O[BH-](C)C
0, 44 ± 3, 101 ± 3

CSCC(=O)C(=O)C[N+](=O)[O-] < CSCC(=O)C(=O)CON=O < CSCC(=O)C(=O)/C=[N+](\[O-])O < C=[N+]([O-])OC(=O)C(=O)CSC < CS(=O)CC(=O)C(=O)CN=O < C[S+]1CC(=O)C([O-])([N+](=O)[O-])C1 < CS/C=C1\O[N+]([O-])(O)CC1=O < C/[S+]=C/C(=O)C(=O)CN([O-])O
0, 15 ± 3, 42 ± 3, 51 ± 3, 52 ± 3, 151 ± 3, 175 ± 3, 181 ± 9